[1,5] hydrogen shift, calculated (gas phase, electronic energies; closed-shell steps only; ±0.6 kcal/mol)

(reaction energy; kcal/mol)
- C=CN(C)C(=S)NO → C/C=[N+](C)\C([S-])=N\O: 8
- C=Cc1c(C)coc1N → C/C=C1\C(=N)OC=C1C: -1
- C/C=N\C(=O)CO → C=C/N=C(\O)CO: 7
- C=C(CN)/N=N\CCF → C/C(CN)=N\N=C\CF: -20
- C#C/C(C)=C(\P)SNO → C#CC(C)/C(P)=[S+]\N[O-]: 28
- C=C(/C=N/C)CF → C=N/C=C(\C)CF: 2